Isomers by computed energy, eV (gas phase, no zero-point energy; best shapes found)

CC[C@]1(Cl)CN=C[C@@H]1C  0.00
CC[C@]1(Cl)C=NC[C@@H]1C  0.01 ± 0.03
CCC1(Cl)CNC=C1C  0.09 ± 0.03
C/C=C/N/C=C(\Cl)CC  0.71 ± 0.03
CC[C@]1(Cl)[CH-][NH+]=C[C@@H]1C  1.39 ± 0.03

CCC(S)(CN)C(=N)F  0.00
CCC(CN)/C(F)=N/S  0.51 ± 0.03
CC/C(CN)=C(/F)NS  1.09 ± 0.03

O=C1CCC(Cl)=N1  0.00
C=C(CCl)N=C=O  0.37 ± 0.02
O=C=NC1(Cl)CC1  0.89 ± 0.02
C=C/C(Cl)=N\C=O  1.07 ± 0.02
C=C(Cl)COC#N  1.69 ± 0.02
O=C(Cl)N=C1CC1  1.70 ± 0.02

CC(=S)CN=N  0.00
CC12CN1NS2  1.28 ± 0.02
CC1=[S+]N[N-]C1  1.57 ± 0.09
CC1=[N+](N[S-])C1  2.67 ± 0.02